[1,3] shift of a group, calculated (electronic energies, gas phase; closed-shell steps only; from a machine-learned potential)

(barrier, reaction energy; eV)
NC1=NSC1(F)C=O | NC1=NSOC=C1F | 1.39 ± 0.09 | 0.00 ± 0.02
CC1=CN(O)CC1C | C[C@H]1CN=C[C@@]1(C)O | 1.82 ± 0.03 | -1.53 ± 0.02
C=C(C=O)[C@H]1C[C@@]1(C)Cl | CC1(Cl)C=C(C=O)CC1 | 2.33 ± 0.09 | -1.15 ± 0.03
CCC(C)(C)C(=N)OC | CCC(C)(C)C(=O)NC | 2.47 ± 0.03 | -0.70 ± 0.03
CSC(=O)/C=C(/C)F | COC(=S)/C=C(/C)F | 2.77 ± 0.03 | 0.57 ± 0.02